Calculated reactions (gas phase, electronic energies; closed-shell steps only; machine-learned potential)

reactant: CC1C[C:3](=[O:4])C/[C:2]1=C\[CH3:1]
product: C[C@@H]1C[C@@:3]2([OH:4])C[C@@:2]12C=[CH2:1]
bonds: broken C1-H5; formed C2-C3, O4-H5
barrier: 58.4 ± 0.4 kcal/mol
reaction energy: +43.0 ± 0.4 kcal/mol

reactant: C/C=C1/C(C)CC(=[O:2])[CH2:1]1
product: C/C=C1/C(C)CC([OH:2])=[CH:1]1
bonds: broken C1-H3; formed O2-H3
barrier: 72.5 ± 0.4 kcal/mol
reaction energy: +6.1 ± 0.4 kcal/mol

reactant: CC1/[C:2](=[CH:1]/C)CC(=O)[CH2:3]1
product: C[C@H]1[C@:2]2([CH2:1]C)CC(=O)[C@H:3]12
bonds: broken C3-H4; formed C1-H4, C2-C3
barrier: 84.4 ± 2.0 kcal/mol
reaction energy: +25.3 ± 0.4 kcal/mol

reactant: C/C=C1/C(C)[CH2:3][C:2](=O)[CH2:1]1
product: C/C=C(/C(C)[CH:3]=[C:2]=O)[CH3:1]
bonds: broken C1-C2, C3-H4; formed C1-H4
barrier: 87.7 ± 0.4 kcal/mol
reaction energy: +23.0 ± 0.4 kcal/mol